Calculated relative energies of isomers, kcal/mol (gas phase, no zero-point energy; best shapes found; machine-learned potential, ±0.3 kcal/mol)

| isomer | energy |
|---|---|
| C=CC(=O)C=C(C)C | 0.0 |
| C=C(C)C1CCC1=O | 5.2 |
| CC(C)=CCC=C=O | 6.8 |
| C=C(C)C1(C=O)CC1 | 10.5 |